Loss of hydrogen cyanide, calculated reaction energy and barrier (electronic energies, gas phase; products apart; closed-shell steps only)

reaction energy, barrier in kJ/mol
- CN/C(=N\OC)OC=N → C#N.CNC(=O)NOC: -27 ± 3, 92 ± 3
- C=N[C@@]1(N=S)C[C@@H](ON)C1 → C#N.NOC1CC(=NS)C1: -67 ± 9, 111 ± 9
- C#CC(C)(C=N)C(=C)C → C#N.C=C=C(C)C(=C)C: +9 ± 3, 157 ± 3
- C/C=C\OC=N → C#N.CCC=O: +8 ± 2, 169 ± 2
- C=NC(C)(CC)C(=O)C(C)C → C#N.CC/C(C)=C(/O)C(C)C: +55 ± 3, 214 ± 3
- CN1[C@H]2O[C@]21C#N → C#N.CN1C2=C1O2: +150 ± 2, 237 ± 2